Lowest calculated barriers found (gas phase, no zero-point energy; products apart; closed-shell steps only)

# COC(=O)[C@H]1C[C@@H]1B(O)O
- C=CC(B(O)O)C(=O)OC: Ea = 61.9 ± 2.1 kcal/mol, reaction energy -5.7 ± 0.7 kcal/mol
- COC(=O)/C=C/CB(O)O: Ea = 62.5 ± 2.1 kcal/mol, reaction energy -6.9 ± 0.7 kcal/mol

# S[C@H]1C[C@@H]1CCl
- CC(C=S)CCl: Ea = 60.7 ± 0.4 kcal/mol, reaction energy -7.8 ± 0.4 kcal/mol
- S=CCCCCl: Ea = 60.9 ± 0.4 kcal/mol, reaction energy -7.5 ± 0.4 kcal/mol
- S[C@H]1CC[C@@H]1Cl: Ea = 65.2 ± 0.4 kcal/mol, reaction energy -4.7 ± 0.4 kcal/mol
- SC/C=C/CCl: Ea = 66.5 ± 2.0 kcal/mol, reaction energy -5.8 ± 0.4 kcal/mol
- SCC/C=C/Cl: Ea = 70.5 ± 0.4 kcal/mol, reaction energy -4.4 ± 0.4 kcal/mol
- CC(S)/C=C/Cl: Ea = 80.2 ± 2.0 kcal/mol, reaction energy -6.0 ± 0.4 kcal/mol

# FC[C@H]1C[C@H]1c1ccc(F)cc1
- F/C=C\C/C=C1/C=CC(F)=CC1: Ea = 53.9 ± 0.8 kcal/mol, reaction energy +24.4 ± 0.8 kcal/mol
- FC/C=C\Cc1ccc(F)cc1: Ea = 61.0 ± 0.8 kcal/mol, reaction energy -3.0 ± 0.8 kcal/mol
- F/C=C/CCc1ccc(F)cc1: Ea = 67.3 ± 2.2 kcal/mol, reaction energy -4.8 ± 0.8 kcal/mol
- CC(/C=C/F)c1ccc(F)cc1: Ea = 79.3 ± 0.9 kcal/mol, reaction energy -4.8 ± 0.8 kcal/mol
- FC[C@H]1C[C@H]1C1=CCC(F)=C=C1: Ea = 108.0 ± 0.8 kcal/mol, reaction energy +75.6 ± 0.9 kcal/mol

# NC(=O)[C@H]1C[C@@H]1C(F)F
- N=C(O)[C@H]1C[C@@H]1C(F)F: Ea = 49.1 ± 0.6 kcal/mol, reaction energy +14.7 ± 0.6 kcal/mol
- N/C(O)=C1\CC1C(F)F: Ea = 72.7 ± 0.6 kcal/mol, reaction energy +35.6 ± 0.6 kcal/mol
- N/C(O)=C/C=C/C(F)F: Ea = 79.3 ± 0.6 kcal/mol, reaction energy +15.7 ± 0.6 kcal/mol
- F.NC(=O)C1C/C1=C/F: Ea = 79.8 ± 0.6 kcal/mol, reaction energy +35.2 ± 0.6 kcal/mol
- N.O=C=C1CC1C(F)F: Ea = 80.7 ± 0.6 kcal/mol, reaction energy +51.4 ± 0.6 kcal/mol
- FC(F)C1CC1.N=C=O: Ea = 102.4 ± 0.6 kcal/mol, reaction energy +19.8 ± 0.6 kcal/mol

# C=C(C)[C@H]1C[C@@H]1c1ccncc1
- C=C(C)/C(C)=C\c1ccncc1: Ea = 74.0 ± 2.2 kcal/mol, reaction energy -7.2 ± 0.8 kcal/mol

# N#C[C@H]1C[C@H]1c1cccs1
- C1=CCC=C2SC=CC2N=1: Ea = 48.0 ± 0.7 kcal/mol, reaction energy +40.7 ± 0.8 kcal/mol
- N#C[C@H]1CC=C2C=C[C@@H]1S2: Ea = 84.8 ± 0.7 kcal/mol, reaction energy +41.5 ± 0.7 kcal/mol

# CC[C@H]1C[C@@H]1c1ccco1
- CC/C=C/Cc1ccco1: Ea = 64.5 ± 2.1 kcal/mol, reaction energy -5.0 ± 0.4 kcal/mol
- CC/C(C)=C\c1ccco1: Ea = 65.5 ± 2.1 kcal/mol, reaction energy -9.9 ± 0.4 kcal/mol
- CC/C=C/C=C1\CC=CO1: Ea = 73.9 ± 0.4 kcal/mol, reaction energy +6.5 ± 0.4 kcal/mol
- C=C(/C=C1\CC=CO1)CC: Ea = 82.7 ± 2.0 kcal/mol, reaction energy +8.4 ± 0.4 kcal/mol
- C=C=CC(=O)[C@H]1C[C@@H]1CC: Ea = 89.9 ± 0.4 kcal/mol, reaction energy +22.8 ± 0.5 kcal/mol
- CC[C@@]12C[C@@H]1[C@]21C=CCO1: Ea = 90.4 ± 0.4 kcal/mol, reaction energy +37.8 ± 0.4 kcal/mol

# COc1ccc(C2CC2)cc1
- C=CCc1ccc(OC)cc1: Ea = 63.1 ± 2.0 kcal/mol, reaction energy -5.1 ± 0.4 kcal/mol
- C=C(C)c1ccc(OC)cc1: Ea = 71.3 ± 2.0 kcal/mol, reaction energy -9.5 ± 0.4 kcal/mol
- C1=C[C@@]2(C=C[C@H]1C1CC1)CO2: Ea = 95.1 ± 0.5 kcal/mol, reaction energy +36.0 ± 0.4 kcal/mol
- COC1=C=CC(C2CC2)=CC1: Ea = 109.4 ± 0.5 kcal/mol, reaction energy +69.8 ± 0.5 kcal/mol